Loss of propene: 4 computed examples (electronic energies, gas phase; products apart; closed-shell steps only; machine-learned potential)

(barrier, reaction energy; kJ/mol)
CC(C)C(S)C#CF>>C=CC.FC=C=CS  216 ± 2  47 ± 2
CC(C)C(F)C=O>>C=CC.O/C=C/F  264 ± 2  164 ± 2
C/C=C/C(C)CCl>>C/C=C/Cl.C=CC  334 ± 9  109 ± 2
CC(C)C#C[SiH3]>>C#C[SiH3].C=CC  448 ± 2  124 ± 2